Calculated reactions, lowest barriers found (electronic energies, gas phase; products apart; closed-shell steps only; from a machine-learned potential)

product, barrier, reaction energy (eV)

Start: COC(C)(ONN)[SiH2]O
COC(C)(O)[SiH2]O.N=N	1.27 ± 0.03	-0.52 ± 0.03
CO[C@@H](C)[Si@@H](O)ONN	2.11 ± 0.03	-1.51 ± 0.03
C=C(OC)[SiH2]O.NNO	2.28 ± 0.03	0.74 ± 0.03

* * *

Start: COC(N)(CO)CS
CO.N=C(CO)CS	2.30 ± 0.02	0.64 ± 0.02  (loss of methanol)
CN.O=C(CO)CS	3.09 ± 0.02	0.36 ± 0.02  (loss of methylamine)
CO/C(=C\S)CO.N	3.32 ± 0.03	0.97 ± 0.02  (loss of ammonia)
COC(S)(CN)CO	3.38 ± 0.02	0.11 ± 0.02
COC(N)(S)CCO	3.42 ± 0.02	0.09 ± 0.02
C=S.COC(N)CO	3.61 ± 0.03	1.24 ± 0.02
COCC(N)(O)CS	3.95 ± 0.02	-0.12 ± 0.02

* * *

Start: C[O+]([BH2-]C1=NC1)CCCBr
BrCCCOBC1=NC1.C	2.82 ± 0.03	-1.30 ± 0.03  (loss of methane)

* * *

Start: CC1=CCC(O)=C=C1
Cc1ccc(O)cc1	1.69 ± 0.02	-3.05 ± 0.02
C/C=C(/C)C=C=C=O	3.51 ± 0.01	-0.51 ± 0.01
CC1=CC#CCC1O	3.61 ± 0.02	0.88 ± 0.01  ([1,5] shift of a group)